Easiest reactions found, calculated (electronic energies, gas phase; reactants and products apart; closed-shell steps only)

**C/C=C(\N)C(C)ON**

| product | barrier (kcal/mol) | reaction energy (kcal/mol) | kind |
|---|---|---|---|
| CC[C@@]1(N)NO[C@H]1C | 56.0 ± 0.6 | 3.5 ± 0.6 |  |
| C=CC(=N)C(C)ON.[H][H] | 68.0 ± 0.6 | 35.4 ± 0.6 | loss of hydrogen |

---

**O=CC(S)=C=CS**

| product | barrier (kcal/mol) | reaction energy (kcal/mol) | kind |
|---|---|---|---|
| OC1C(=S)/C1=C\S | 34.0 ± 0.5 | 22.1 ± 0.5 |  |
| OC1C(S)=C1C=S | 39.9 ± 0.5 | 22.0 ± 0.5 |  |
| O=C/C(S)=C/C=S | 42.9 ± 0.5 | -18.1 ± 0.5 | [1,3] hydrogen shift |
| O=CC#CC=S.S | 43.4 ± 0.5 | 28.6 ± 0.5 | loss of hydrogen sulfide |
| O=C/C(S)=C\C=S | 44.5 ± 0.5 | -15.2 ± 0.5 | [1,3] hydrogen shift |
| O/C=C(/S)C#CS | 44.9 ± 0.5 | 7.4 ± 0.5 | [1,5] hydrogen shift |
| O=CC(=S)/C=C\S | 49.0 ± 0.5 | -17.2 ± 0.5 | [1,3] hydrogen shift |
| S=C=C=CS.[C-]#[O+].[H][H] | 68.2 ± 0.6 | 33.7 ± 0.5 |  |

---

**N#CCC1(N)CC1**

| product | barrier (kcal/mol) | reaction energy (kcal/mol) | kind |
|---|---|---|---|
| CCC(=N)CC#N | 63.5 ± 0.5 | -12.0 ± 0.5 |  |
| C=CC(N)CC#N | 65.7 ± 0.6 | -4.4 ± 0.5 |  |
| C=C=N.N=C1CC1 | 70.7 ± 0.5 | 59.6 ± 0.5 |  |
| [C-]#[N+]CCC(=C)N | 71.8 ± 2.1 | 12.5 ± 0.5 |  |
| N=C1CC2(CC2)N1 | 94.3 ± 0.5 | 19.9 ± 0.5 |  |
| N=C1C[C@@]2(N)C[C@@H]12 | 108.7 ± 0.6 | 22.4 ± 0.5 |  |

---

**CC/N=C1/CP(CC)ON1C**

| product | barrier (kcal/mol) | reaction energy (kcal/mol) | kind |
|---|---|---|---|
| C=N/C(CP(O)CC)=N\CC | 60.5 ± 0.8 | -25.8 ± 0.8 |  |
| C/C=P/C/C(=N/CC)N(C)O | 67.7 ± 0.8 | 33.4 ± 0.8 |  |

---

**F[C@@H](CCl)[C@H](Cl)C#CN=S**

| product | barrier (kcal/mol) | reaction energy (kcal/mol) | kind |
|---|---|---|---|
| FC(C=C=C=NSCl)CCl | 36.5 ± 2.1 | -17.9 ± 2.1 | [1,5] shift of a group |

---

**CC(=O)N=S**

| product | barrier (kcal/mol) | reaction energy (kcal/mol) | kind |
|---|---|---|---|
| CC12N=S1O2 | 27.9 ± 2.0 | 0.5 ± 2.0 |  |
| C[N+]([S-])=C=O | 45.8 ± 2.0 | 7.5 ± 2.0 | [1,2] shift of a group |
| C=C([O-])[NH+]=S | 52.2 ± 2.0 | 15.6 ± 2.0 | [1,3] hydrogen shift |
| C=C(O)N=S | 68.4 ± 2.0 | 4.5 ± 2.0 | [1,3] hydrogen shift |

---

**C=N/N=C(/C)N.Cc1ccnc(=O)o1**

| product | barrier (kcal/mol) | reaction energy (kcal/mol) | kind |
|---|---|---|---|
| C=C1C=CN(C(C)(N)/N=N/C)C(=O)O1 | 36.7 ± 1.0 | -0.4 ± 1.0 | addition |
| C=NN(C(C)=N)C1(C)CC=NC(=O)O1 | 41.1 ± 1.0 | 6.5 ± 1.0 | addition |

---

**CC[C@@H](O)[C@H](C)[C@H](C)N**

| product | barrier (kcal/mol) | reaction energy (kcal/mol) | kind |
|---|---|---|---|
| CC/C=C(/C)C(C)N.O | 74.9 ± 0.6 | 16.2 ± 0.6 | loss of water |
| C.CC[C@@H](O)[C@H](C)C=N | 89.8 ± 2.1 | 15.2 ± 0.6 | loss of methane |
| CCC(C)N.CCC=O | 94.5 ± 0.6 | 16.5 ± 0.6 |  |
| CC=N.CCC(O)CC | 107.4 ± 0.6 | 21.3 ± 0.6 |  |

---

**CN/C=C1\NC1C**

| product | barrier (kcal/mol) | reaction energy (kcal/mol) | kind |
|---|---|---|---|
| C/C=C([NH-])\C=[NH+]/C | 29.1 ± 0.5 | 11.0 ± 0.5 | ring opening |
| C/N=C/[C@@H]1N[C@H]1C | 61.0 ± 0.5 | -17.4 ± 0.5 |  |

---

**C=C(F)C=N.N#C[C@@H]1C[C@@H]1F**

| product | barrier (kcal/mol) | reaction energy (kcal/mol) | kind |
|---|---|---|---|
| N=C[C@@H](F)CN=C=C1C[C@@H]1F | 58.1 ± 0.8 | 18.6 ± 0.8 | addition |

---

**C1C[C@H]2N[C@@H]12.CB1CO1**

| product | barrier (kcal/mol) | reaction energy (kcal/mol) | kind |
|---|---|---|---|
| CB([O-])C[NH+]1C2CCC21 | 31.2 ± 0.7 | -13.7 ± 0.6 |  |
| CB(O)CN1[C@@H]2CC[C@@H]21 | 33.8 ± 0.7 | -46.5 ± 0.6 |  |

---

**CC/C(C)=C(/Br)NOC**

| product | barrier (kcal/mol) | reaction energy (kcal/mol) | kind |
|---|---|---|---|
| C=O.CCC(C)C(=N)Br | 22.9 ± 0.6 | -31.6 ± 0.6 | loss of formaldehyde |
| Br.CCC(C)=C=NOC | 36.2 ± 0.7 | 20.3 ± 0.7 | loss of hydrogen bromide |